Loss of formaldehyde, calculated barrier (gas phase, electronic energies; closed-shell steps only)

(barrier; kcal/mol)
O=C(O)NCO | C=O.N=C(O)O | 35.1 ± 0.4
CC#CC(Cl)(NC)OC | C=O.CC=C=C(Cl)NC | 49.9 ± 0.7
C#CCN(OC)C(=O)O | C#CCN=C(O)O.C=O | 52.8 ± 0.6
CON(C(C)=O)C(=O)O | C/C(O)=N/C(=O)O.C=O | 55.9 ± 0.6
COC(=S)C(=O)C(C)(C)C | C=O.CC(C)(C)C(=O)C=S | 74.9 ± 0.7
CO[Si@@H](S)O[C@@](F)(Br)OC | C=O.COC(F)(Br)O[SiH2]S | 76.5 ± 0.7
CCSC(N)(C=N)CO | C=O.CCSC(N)C=N | 81.9 ± 0.6
COCNC(=O)O | C=O.CNC(=O)O | 85.6 ± 0.5
COC(=O)N(C(=O)O)c1ccc(C#N)cc1 | C=O.N#Cc1ccc(N([C]O)C(=O)O)cc1 | 99.3 ± 1.1
COc1ccc(NC(=O)O)cc1 | C=O.O=C(O)Nc1ccccc1 | 109.9 ± 0.9